Easiest reactions found, calculated (gas phase, electronic energies; products apart; closed-shell steps only; machine-learned potential)

From O=CC(=S)C1CNNS1

| product | reaction energy (kJ/mol) | barrier (kJ/mol) |
|---|---|---|
| OC1S/C1=C1\CNNS1 | 62 ± 3 | 214 ± 3 |
| O=C/C(S)=C1/CNNS1 | -22 ± 3 | 285 ± 3 |

From C/C(=C\Cl)OC(C)O

| product | reaction energy (kJ/mol) | barrier (kJ/mol) |
|---|---|---|
| CC(=O)CCl.CC=O | 10 ± 2 | 139 ± 2 |
| C=CO.CC(=O)CCl | 48 ± 2 | 190 ± 2 |
| C/C(O)=C\Cl.CC=O | 52 ± 2 | 198 ± 2 |

From C/C=C(/CC)C(C)CO

| product | reaction energy (kJ/mol) | barrier (kJ/mol) |
|---|---|---|
| C=O.CC=C(CC)CC | 83 ± 2 | 187 ± 2 |
| CCC1(CC)OCC1C | 23 ± 2 | 301 ± 2 |
| CC[C@H]1[C@H](C)CO[C@H]1C | -42 ± 2 | 321 ± 2 |
| CC[C@H]1[C@@H](C)CO[C@H]1C | -34 ± 2 | 325 ± 2 |
| C=C/C(=C/C)CC.CO | 98 ± 2 | 328 ± 9 |